Computed reactions, easiest found (electronic energies, gas phase; products apart; ±0.6 kcal/mol)

product, barrier, reaction energy (kcal/mol)

CS[C@@]12C[C@@H](N[C@H]1F)O2
CS[C@@]1([O-])CC=[NH+][C@H]1F	27.6	20.0  (ring opening)
C=C(SC)C(F)NC=O	45.8	-26.0
CS[C@]12C=N[C@H](C1)O2.F	52.7	22.3  (loss of hydrogen fluoride)

C=C1NCC1(C)C(N)=O
C=C1NCC1(C)C(=N)O	46.9	12.6  ([1,3] hydrogen shift)
C#CNC/C(C)=C(/N)O	81.8	39.7
C=C1NCC1C.N=C=O	86.7	19.2  (loss of isocyanic acid)

CO[C@@]1(C)OC[C@]1(C)SC
C=C(OC)C(C)(CO)SC	52.9	-2.4